Substituent effects on [R]CC(=O)O with imidazole (addition), calculated (electronic energies, gas phase; relative to separate molecules; lowest routes found; from a machine-learned potential, ±4 kJ/mol)

R = 2-hydroxyethyl: O=C(O)CCCO.c1c[nH]cn1 → O=C(CCCO)OC1CNC=N1

R,barrier / kJ/mol,reaction energy / kJ/mol
formyl,137,18
oxiranyl,159,19
silyl,161,20
methoxy,163,18
isopropyl,169,19
2-hydroxyethyl,169,23
methoxymethyl,171,20